Easiest computed reactions found for CC1CN1, by partner (gas phase, electronic energies; reactants and products apart; closed-shell steps only)

- boron trifluoride → C/C=[NH+]\C[B-](F)(F)F (barrier 152 ± 2 kJ/mol, reaction energy -37 ± 2 kJ/mol)
- hydrogen fluoride → CC(F)CN (barrier 172 ± 2 kJ/mol, reaction energy -110 ± 1 kJ/mol)
- cyclopentadiene → C[C@@]1([C@H]2C=CCC2)CN1 (barrier 231 ± 3 kJ/mol, reaction energy -92 ± 3 kJ/mol)
- methanethiol → C/C=C\N.CS (barrier 192 ± 9 kJ/mol, reaction energy -61 ± 2 kJ/mol)
- 1,3-butadiene → C=C[C@@H](C)C[C@H]1CN1 (barrier 233 ± 9 kJ/mol, reaction energy -86 ± 2 kJ/mol)
- hydrogen cyanide → CC1CN1C=N (barrier 213 ± 2 kJ/mol, reaction energy -52 ± 2 kJ/mol)